Isomers, calculated energies in kcal/mol (gas phase, electronic energies; best shapes found; machine-learned potential)

BOC(C)C(=O)NC  0.0
CC1=C(C)[NH+](O)[BH2-]O1  39.7 ± 0.6
BO[C@@H](C)[C@@]1(C)NO1  60.1 ± 0.6
C[C@@H]1O[BH2-][O+]2N[C@]12C  63.3 ± 0.6

---

CN1CC(=N)CC1(C)Cl  0.0
CN1C=C(N)CC1(C)Cl  5.7 ± 0.6
C/N=C/[C@@]1(N)C[C@@]1(C)Cl  25.1 ± 0.7

---

C=C[C@H]1C=C[C@H](O)C1  0.0
C=CCC(C=C)C=O  8.1 ± 0.3
C=CC(C=C)CC=O  8.5 ± 0.3
C=C[C@@H]1C[C@@H]2C[C@H]1O2  18.0 ± 0.3
C/C=C/CC1C=CO1  27.8 ± 0.3

---

CCC(C)NC(=N)CC=O  0.0
CCC(C)/N=C(/N)CC=O  1.6 ± 0.7
CC[C@@H](C)/N=C1\C[C@H](O)N1  12.6 ± 0.7

---

CCC1(S)PCCC1=O  0.0
CC[C@@]12PCC[C@]1(O)S2  5.3 ± 0.6
CCC1(S)PCC=C1O  9.9 ± 0.6
CCC(=S)C(=O)CCP  20.7 ± 0.6
CCC(=S)PCCC=O  20.7 ± 0.6
C/C=C(\S)PCCC=O  22.3 ± 0.6
CC[C@@]1(S)P2CC[C@]21O  24.1 ± 0.6
CC/C(S)=P\CCC=O  24.5 ± 0.6

---

NC(=O)NCCF  0.0
NC(=O)C(N)CF  5.6 ± 0.5
N=C(O)C(N)CF  19.0 ± 0.5
N[C@@]1(O)N[C@@H]1CF  42.1 ± 0.5
N/C(O)=[NH+]\[CH-]CF  63.4 ± 0.5

---

CN=C=C/C=N/SC  0.0
CN=C=C(C)/C=[NH+]\[S-]  6.4 ± 0.6
CN=C=C=CNSC  18.0 ± 0.6

---

C=C1SC/C(=C\C)N1OCC  0.0
C/C=C1\C(S)C[C]N1OCC  28.5 ± 0.8
C#CN(OCC)/C(=C/C)CS  43.1 ± 0.8
CCO[N+]1=C(CS)C(C)C=[C-]1  45.2 ± 0.8

---

CP(C)C#N  0.0
CC1=NP1C  24.1 ± 0.4
[C-]#[N+]CPC  30.7 ± 0.3

---

O=C1CCN1Br  0.0
BrOC1=NCC1  30.8 ± 0.4
C=NC(=C)OBr  35.2 ± 0.4